Isomers, calculated energies in eV (electronic energies, gas phase; best shapes found; from a machine-learned potential, ±0.03 eV)

isomer,energy
CC1=NC(C(C)C)CC1,0.00
C/C=C(C)\N=C\C(C)C,0.87
C=C=NC(CC)C(C)C,1.29